Addition: 22 computed examples (gas phase, no zero-point energy; relative to separate molecules; closed-shell steps only; ±0.8 kcal/mol)

(barrier, reaction energy; kcal/mol)
N/C(F)=C(\N)S.O=C1CC12BO2 → NC(=S)[C@@](N)(F)[C@]1(O)C[C@]12BO2: 10, -49
CC[SiH2]C=S.SCC1BO1 → CC[SiH2][C@@H](S)SC[C@@H]1BO1: 17, -26
C=C1CCN1O.CN1C(N)=C1O → CN1C(N)=C1OC1(C)CCN1O: 19, -23
CC(O)C(=O)S.N/C=C(/O)F → C[C@@H](O)[C@@](O)(S)[C@](O)(F)C=N: 21, -15
FCCC#CCl.N/C=C(/O)P → N=CC(O)(P)/C(=C/Cl)CCF: 25, -45
CC=C=CCO.O=C(S)C1CN1 → C[C@@H](/C=C\CO)OC(=S)[C@H]1CN1: 28, -23
C=CC(P)CBr.FC1NC=C1Cl → F[C@@H]1NC[C@@]1(Cl)C/C=C(\P)CBr: 28, -36
NC1CSNO1.O=CSC1CC1 → N[C@@H]1CSN([C@@H](O)SC2CC2)O1: 35, -6
C=C(C#N)CBr.N=C(F)C=O → N#C/C(=C\Br)CC(N)(F)C=O: 37, -20
C1=CPOC1.S[C@]12C[C@H](C1)P2 → S[C@]12C[C@H](C1)P2[C@@H]1CCOP1: 37, -30
C=NC(=O)C=N.N=CC1CO1 → N=C/C(O)=N/C[C@@H]1O[C@H]1C=N: 38, -25
C/C(Cl)=C/SS.C=CN(C)PC → C=CN(C)P(C)C(C)(Cl)CSS: 38, -28
C=C(F)ON.COC/N=C\Cl → CO/C=N/[C@@H](Cl)[C@](C)(F)ON: 38, -42
C/C(Cl)=C/SS.C=CN(C)PC → C=C(Cl)[C@@H](SS)[C@@H](C)N(C)PC: 43, -17
CC1=NC(=O)C1=S.O=CS → CC1=NC(O)(SC=O)C1=S: 43, -8
N#CNC=C=N.N=C1CC1N → N=C=CNC(=N)/N=C1\CC1N: 43, -24
CSN=C=S.FC1C=C1 → CS/N=C/SC1C=C1F: 46, 4
C/N=C(\S)NS.Fn1cccc1 → C=N[C@@](S)(NS)[C@H]1C=CN(F)C1: 46, -1
C/C=C/CBr.SSCBr → CCC(CBr)SSCBr: 47, -24
C[Si](C)(C)CO.S=CCCOCl → C[Si](C)(C)COSCCCOCl: 47, -10
CN1OCNS1.OC1=CN=CC1 → CN1O[C@@H]([C@@H]2C[C@@H](O)C=N2)NS1: 58, -24
C#CC(=N)SC.OSC1CO1 → CSC(N)=C=CC1(SO)CO1: 59, -23